Partners for C1CC(C2CO2)C1: lowest computed barriers found (gas phase, electronic energies; reactants and products apart; closed-shell steps only; ±0.6 kcal/mol)

| partner | products | barrier (kcal/mol) | reaction energy (kcal/mol) |
|---|---|---|---|
| hydrogen bromide | OCC(Br)C1CCC1 | 21.1 | -33.8 |
| hydrogen chloride | OC(CCl)C1CCC1 | 33.1 | -31.6 |
| hydrogen sulfide | OCC(S)C1CCC1 | 42.1 | -32.5 |
| nitrone | CN(O)C[C@@H]1O[C@H]1C1CCC1 | 43.1 | -23.8 |
| methylamine | CNCC(O)C1CCC1 | 47.1 | -32.8 |
| formonitrile oxide | C#N.[O-][O+]1CC1C1CCC1 | 64.0 | 48.8 |